Lowest calculated barriers found (gas phase, no zero-point energy; reactants and products apart; closed-shell steps only)

reaction, barrier, reaction energy (kcal/mol)
C=CCPC=C.O=CNC(=S)S -> C=CP/C=C/CC(S)(S)NC=O | 30.4 ± 0.8 | -9.8 ± 0.8
C=CCPC=C.O=CNC(=S)S -> C=CCPC(C)S/C(S)=N/C=O | 31.5 ± 0.8 | -12.6 ± 0.8
C=CCPC=C.O=CNC(=S)S -> C=CP/C=C/CC(O)NC(=S)S | 37.1 ± 0.8 | -10.2 ± 0.8
C=CCPC=C.O=CNC(=S)S -> C=CCPC(C)O/C=N\C(=S)S | 48.3 ± 0.8 | -0.6 ± 0.8
CSN(O)C=O.O=NC#CO -> CSN(O)C(O)C(=C=O)N=O | 0.5 ± 0.8 | -47.8 ± 0.8
CSN(O)C=O.O=NC#CO -> CSN(O)C=O.N#CC(=O)O | 19.6 ± 0.8 | -109.8 ± 0.8
C/C=C(\F)C(CC)CCl -> C=C(CC)/C(F)=C/C.Cl | 61.5 ± 0.6 | 15.3 ± 0.6
C/C=C(\F)C(CC)CCl -> C=C.CC/C(F)=C/CCl | 62.0 ± 0.6 | 27.4 ± 0.6
C/C=C(\F)C(CC)CCl -> C=C.CC/C(F)=C\CCl | 62.5 ± 0.6 | 28.6 ± 0.6
C/C=C(\F)C(CC)CCl -> CC=C=C(CC)CCl.F | 73.3 ± 0.6 | 25.3 ± 0.6
C/C=C(\CC)CC1=CO1 -> C=C(C=O)/C(=C/C)CC | 1.9 ± 0.4 | -72.0 ± 0.4